Easiest reactions found, calculated (gas phase, electronic energies; products apart; closed-shell steps only)

reaction, barrier, reaction energy (kcal/mol)
CN[C@@H](C)[C@H](C)C=C=S >> CN[C@H]1CC(S)=C[C@H]1C  59.9 ± 0.7  -17.6 ± 0.6
CN[C@@H](C)[C@H](C)C=C=S >> C[NH2+]C(C)/C(C)=C\[C-]=S  60.2 ± 0.6  +47.4 ± 2.1
CN[C@@H](C)[C@H](C)C=C=S >> C/C=C\C=S.C=CNC  62.3 ± 0.7  +15.8 ± 0.6